Calculated reactions, lowest barriers found (gas phase, electronic energies; relative to separate molecules; products apart, ions in contact; closed-shell steps only)

Start: CC(=C=CNO)OC#N

| product | reaction energy (kcal/mol) | barrier (kcal/mol) | kind |
|---|---|---|---|
| CC(=C=C=N)OC#N.O | -22 ± 1 | 69 ± 1 | loss of water |

Start: C[C@@H]1CN[C@@](C)(C(C)(C)C)O1

| product | reaction energy (kcal/mol) | barrier (kcal/mol) | kind |
|---|---|---|---|
| C/C(=N\CC(C)O)C(C)(C)C | 6 ± 1 | 51 ± 1 |  |
| C=NC(C)(OCC)C(C)(C)C | 20 ± 1 | 111 ± 1 |  |

Start: C=C=C(CCl)C(=C=O)OC=C

| product | reaction energy (kcal/mol) | barrier (kcal/mol) | kind |
|---|---|---|---|
| C=COC1=C(CCl)C(=C)C1=O | -25 ± 1 | 18 ± 1 | ring closure (ring of 4) |
| C=C(CC=O)C(=C=C=O)CCl | -27 ± 1 | 34 ± 1 | [3,3] sigmatropic shift |
| C=C=C(C#COCC=O)CCl | 18 ± 1 | 49 ± 1 | [3,3] sigmatropic shift |
| C#C/C(CCl)=C(\[C]O)OC=C | 44 ± 1 | 58 ± 1 | [1,6] hydrogen shift |
| C=COC#COCC#CCCl | 51 ± 1 | 67 ± 1 | [3,3] sigmatropic shift |

Start: CC1CC(F)=C(Cl)CN1C

| product | reaction energy (kcal/mol) | barrier (kcal/mol) | kind |
|---|---|---|---|
| C=CN(C)CC(Cl)C(=C)F | 19 ± 1 | 68 ± 1 |  |
| CC1C=C=C(Cl)CN1C.F | 52 ± 1 | 95 ± 1 | loss of hydrogen fluoride |
| CC1CC(F)=C=CN1C.Cl | 48 ± 1 | 99 ± 1 | loss of hydrogen chloride |

Start: N[C@@]1(CBr)CO[C@@H](O)C1=O

| product | reaction energy (kcal/mol) | barrier (kcal/mol) | kind |
|---|---|---|---|
| NC(CO)(CBr)C(=O)C=O | 8 ± 1 | 49 ± 1 |  |
| N.O=C1/C(=C/Br)COC1O | 18 ± 1 | 68 ± 1 | loss of ammonia |
| NC(C=O)(CBr)C(=O)CO | 2 ± 1 | 70 ± 1 |  |
| NC(C=O)(CBr)/C(O)=C/O | 11 ± 1 | 81 ± 2 |  |
| NC1(CBr)COC(O)=C1O | 11 ± 1 | 87 ± 1 | [1,3] hydrogen shift |

Start: C=C(NO)O/C(=C/C)OC

| product | reaction energy (kcal/mol) | barrier (kcal/mol) | kind |
|---|---|---|---|
| C/C=C(\OC)O/C(C)=N\O | -16 ± 1 | 52 ± 1 | [1,3] hydrogen shift |
| C/C=C(/CC(=O)NO)OC | -30 ± 1 | 60 ± 1 | [1,3] shift of a group |

Start: CC1=C([SiH3])P1.N/C=C/NO

| product | reaction energy (kcal/mol) | barrier (kcal/mol) | kind |
|---|---|---|---|
| C[C@@]1([C@@H](N)/C=N/O)P[C@H]1[SiH3] | -46 ± 1 | 17 ± 1 | addition |
| C[C@@]1([C@H](N)/C=N/O)P[C@H]1[SiH3] | -47 ± 1 | 18 ± 1 | addition |
| C[C@@H]1P[C@@]1([SiH3])[C@H](C=N)NO | -34 ± 1 | 27 ± 1 | addition |

Start: COC[O+](C)OCc1ccc(Cl)cc1

| product | reaction energy (kcal/mol) | barrier (kcal/mol) | kind |
|---|---|---|---|
| C=O.CO[O+](C)Cc1ccc(Cl)cc1 | 5 ± 1 | 56 ± 1 | loss of formaldehyde |